Retro-[2+2] cycloaddition, calculated reaction energy and barrier (gas phase, no zero-point energy; products apart; closed-shell steps only; machine-learned potential)

(reaction energy, barrier; kJ/mol)
CCC1(Cl)OC(N)(N)S1 | CCC(=S)Cl.NC(N)=O | -39 ± 3 | 49 ± 3
F/C=N/C1(F)OCO1 | C=O.O=C(F)/N=C/F | -12 ± 2 | 155 ± 2
CC[C@@](P)(OC)[C@@H]1C=NN1 | C#N.CCC(P)(C=N)OC | -90 ± 3 | 166 ± 9
C1O[C@@H]2SC[C@H]12 | C1=CSC1.C=O | 57 ± 2 | 224 ± 2
CC1(F)CC(=O)S1 | C=C=O.CC(F)=S | 142 ± 2 | 230 ± 2
C=CC[C@@H](C)O[C@H]1CC=N1 | C#N.C=CCC(C)OC=C | 6 ± 3 | 253 ± 3
CC(C)=C1[C@@H](C)O[C@]1(N)O | CC=C=C(C)C.NC(=O)O | -12 ± 3 | 257 ± 3
C[C@@H]1NC(C)(C)[C@H]1CO | C/C=C/CO.CC(C)=N | 46 ± 3 | 271 ± 9
FC1(N=C=S)CCN1 | C=C(F)N=C=S.C=N | 98 ± 2 | 273 ± 9
CC(P)C1CCC1 | C=C.C=CC(C)P | 95 ± 2 | 284 ± 9
CC(=O)C(C)(F)C1CCC1 | C=C.C=CC(C)(F)C(C)=O | 103 ± 3 | 309 ± 9
C[C@@H]1NC(C)(C)[C@H]1CO | CC(C)=CCO.CC=N | 60 ± 3 | 313 ± 3